Computed reactions, easiest found (gas phase, no zero-point energy; reactants and products apart; ±2 kJ/mol)

C=[N+](C)[O-].CP(C)C#N

| product | barrier (kJ/mol) | reaction energy (kJ/mol) |
|---|---|---|
| C=NC.CP(C)(=O)C#N | 138 | -248 |
| C=NOP(C)(C)(C)C#N | 224 | -30 |

* * *

C=[N+](C)[O-].COC#N

| product | barrier (kJ/mol) | reaction energy (kJ/mol) |
|---|---|---|
| CON(C)CN=C=O | 99 | -173 |
| COCN(C)OC#N | 194 | -49 |
| CON(C)COC#N | 201 | -60 |
| C=[N+]([O-])CC(=N)OC | 352 | -115 |